Calculated reaction energies (gas phase, electronic energies; products apart; closed-shell steps only; from a machine-learned potential, ±0.03 eV)

product, reaction energy (eV)

# C=CN([C@@H](C)O)[C@@H](C)O
C/C=N/C(C)O.CC=O	0.31  (loss of acetaldehyde)
C=CNC(C)O.CC=O	0.43  (loss of acetaldehyde)
C/C=N\C(C)O.CC=O	0.44  (loss of acetaldehyde)
C=CN(C=C)C(C)O.O	0.60  (loss of water)
C/C=N/C(C)O.C=CO	0.72
C[C@@H](O)N1CCO[C@@H]1C	-0.24
C.C=CN(C=O)C(C)O	-0.21  (loss of methane)

# O=C=C1ONC(F)C1=O
O=C1OC2=C1ONC2F	1.47  (ring closure (ring of 4))
N=C(F)C(=O)C(O)=C=O	-1.88

# N[C@@]12SC[C@@H](S1)/C2=C/S
N=C1SCC(S)/C1=C/S	-0.89
[NH3+]C1([S-])SCC=C1C=S	0.37
NC(=S)SCC=C=CS	0.22

# C=C=C1C=C(C)CCC1=O
C=CC1=CC(C)=CCC1=O	-0.67  ([1,5] hydrogen shift)
C=C1CCC(=O)C2=C(C)C12	1.17
C=CC1=CC(=C)CCC1=O	-0.60  ([1,5] hydrogen shift)
C=C=C1[C@@H]2C(=C)CC[C@]12O	1.71
CC1=CCC(=O)C2=C(C)C12	1.12